Isomers by computed energy, kcal/mol (gas phase, electronic energies; best shapes found; from a machine-learned potential, ±0.5 kcal/mol)

C/C=C(\C#CCO)C(C)CC  0
C=CC(=C=CCO)C(C)CC  2
CC[C@H]1C[C@]1(C#CCO)CC  8